Computed reactant, transition state and product (gas phase, electronic energies; ±0.6 kcal/mol)

CN(C)C1C(=O)C=C1O → CN(C)/C=C(\O)C=C=O (ring opening)

18
reactant, positions in Å
C -0.50 -1.95 -0.48
N -0.34 -0.51 -0.64
C 0.40 -0.23 -1.87
C 0.34 0.04 0.50
C -0.48 0.05 1.84
O -0.94 -0.83 2.52
C -0.45 1.51 1.87
C 0.23 1.54 0.70
O 0.71 2.48 -0.11
H -1.04 -2.16 0.44
H 0.47 -2.47 -0.45
H -1.07 -2.34 -1.32
H 0.53 0.84 -1.99
H -0.16 -0.61 -2.72
H 1.39 -0.70 -1.86
H 1.36 -0.35 0.62
H -0.82 2.27 2.55
H 0.49 3.35 0.24

18
transition state, 26 kcal/mol above the reactant
C -0.43 -1.91 -0.73
N -0.21 -0.47 -0.86
C 0.72 -0.19 -1.95
C 0.26 0.05 0.38
C -0.61 0.18 2.30
O -1.21 -0.68 2.83
C -0.18 1.47 2.12
C 0.05 1.39 0.74
O -0.16 2.36 -0.17
H -1.13 -2.10 0.08
H 0.50 -2.45 -0.52
H -0.85 -2.29 -1.66
H 0.85 0.88 -2.05
H 0.30 -0.58 -2.88
H 1.70 -0.66 -1.78
H 1.10 -0.45 0.85
H -0.02 2.26 2.85
H -0.58 3.11 0.26

18
product, +5 kcal/mol relative to the reactant
C 0.02 -2.06 -1.21
N -0.16 -0.63 -1.01
C 0.58 0.14 -2.00
C -0.00 -0.24 0.33
C -0.90 0.74 3.09
O -1.67 0.24 3.80
C -0.02 1.28 2.27
C -0.12 1.00 0.83
O -0.34 2.08 0.01
H -0.60 -2.61 -0.50
H 1.06 -2.37 -1.08
H -0.30 -2.32 -2.21
H 0.38 1.20 -1.88
H 0.26 -0.18 -2.99
H 1.66 -0.03 -1.91
H 0.19 -1.03 1.04
H 0.73 1.93 2.70
H -0.66 2.80 0.56

Bond lengths, start to saddle to product (Å; atoms in order): C4–C5 1.56, 2.11, 3.06